Easiest reactions found, calculated (gas phase, no zero-point energy; products apart; closed-shell steps only; from a machine-learned potential)

# CC(C#N)C1CC1
* C=CCC(C)C#N, energy change -5.5 ± 0.5 kcal/mol   activation energy 72.5 ± 2.1 kcal/mol
* CC/C=C(\C)C#N, energy change -8.8 ± 0.5 kcal/mol   activation energy 79.6 ± 2.1 kcal/mol
* C1=CC1.CC=C=N, energy change +78.8 ± 0.5 kcal/mol   activation energy 89.2 ± 0.5 kcal/mol
* CC(=C=N)C1CC1, energy change +26.1 ± 0.5 kcal/mol   activation energy 90.9 ± 0.5 kcal/mol
* [C-]#[N+][C@H]1CC[C@@H]1C, energy change +17.4 ± 0.5 kcal/mol   activation energy 91.1 ± 0.5 kcal/mol
* C[C@H]1C(=N)[C@H]2C[C@@H]12, energy change +22.0 ± 0.5 kcal/mol   activation energy 105.6 ± 0.5 kcal/mol
* C[C@H]1C(=N)[C@@H]2C[C@H]12, energy change +21.5 ± 0.5 kcal/mol   activation energy 105.7 ± 0.5 kcal/mol
* N=C1CC1C1CC1, energy change +39.3 ± 0.5 kcal/mol   activation energy 114.7 ± 0.5 kcal/mol
* CC1C(=N)C12CC2, energy change +44.0 ± 0.5 kcal/mol   activation energy 118.1 ± 0.5 kcal/mol